Calculated reaction energies (gas phase, electronic energies; products apart; ±2 kJ/mol)

**CCC(C)(C#N)SS**

| product | reaction energy (kJ/mol) | kind |
|---|---|---|
| CCC1(C)C(=N)S1=S | 157 |  |
| CCC(C)(C#N)[SH]=S | 97 | [1,2] hydrogen shift |
| C=C.CC(=C=N)SS | 216 | loss of ethylene |